Calculated relative energies of isomers, kcal/mol (gas phase, no zero-point energy; best shapes found; machine-learned potential)

CCC1(Br)COC(=O)O1 < C/C=C(/Br)COC(=O)O < O[C@@]12CC[C@@](Br)(CO1)O2 < CCC(Br)(C=O)OC=O
0.0, 10.4 ± 0.6, 16.0 ± 0.6, 19.3 ± 0.6

C/N=N/C1=CC=C(Cl)C1C < C/N=N/C1=C(C)C(Cl)C=C1 < C=C1/C(=N\NC)C=CC1Cl < C/N=N/C1=CC(Cl)C=C1C < C/N=N/C1=CC=CC1(C)Cl
0.0, 1.2 ± 0.7, 1.5 ± 0.7, 4.9 ± 0.7, 5.2 ± 0.7

O=C1CS[Si@@]2(CCBr)S[C@H]2O1 < O=C1CS[Si@@H](C(O)=S)[C@H]1CBr < O=C1CS[SiH](CCBr)C(=S)O1 < OC1=CS[SiH](CCBr)C(=S)O1 < O=C=CS[SiH](CCBr)C(O)=S < O=C=CS[SiH](CCBr)C(=O)S < O=C(O)CS[Si](=C=S)CCBr
0.0, 7.1 ± 0.8, 11.8 ± 0.8, 27.6 ± 0.8, 30.2 ± 0.8, 30.9 ± 0.8, 40.0 ± 0.8

C/C=C1\N[C@@H](C)N[C@H]1C < C/C=N/C(C)C(=N)CC < C/C=N/C(C)/C(N)=C\C < C=CNC(C)C(=N)CC
0.0, 5.0 ± 0.6, 10.2 ± 0.6, 11.3 ± 0.6

C/N=C1/CC(=N)C(=C=O)CO1 < C=N[C@@]12C[C@]1(N)C(=C=O)CO2 < O=C=C1CO[C@]23C[C@]12NCN3 < C=NC1(OCC=C=O)C=C1N
0.0, 31.6 ± 0.8, 33.3 ± 0.8, 62.1 ± 0.8

N=CC1=C(Br)C(=N)CN=C1 < N=C1C=NC2NCC2=C1Br < NC1=C(Br)[C@@]23CN2[C@H]3N=C1 < [NH-]C1=C(Br)[C@@]23CN2[C@H]3[NH+]=C1 < [NH-]C1=C(Br)[C@@H]2C=[NH+][C@@H]2N=C1
0.0, 19.8 ± 0.7, 29.8 ± 0.7, 70.0 ± 2.2, 70.0 ± 3.1

CC1=CC[Si](C)(O)C1 < C=C1[C@H](C)C[Si@@]1(C)O < C[C@@]12C[C@@H]1C[Si@@]2(C)O < C[C@H]1C[C@@]1(C)[Si](C)=O < C=[Si](O)C[C@H]1C[C@@H]1C
0.0, 22.0 ± 0.6, 25.2 ± 0.6, 40.1 ± 0.6, 58.4 ± 0.6

CNS[C@@](C)(N)[C@@H]1CSC1=O < CNSC(C)(N)C(=C=O)CS < CNSC1(C)NC(O)=C1CS < CNS[C@@](C)(N)[C@@H](C#[O+])C[S-]
0.0, 20.0 ± 0.8, 31.9 ± 0.8, 61.6 ± 2.2

CC1(C)CC=NPC1 < CC1(C)CCN=PC1 < CC1(C)CC=[NH+][P-]C1 < [C-]#[N+]PCC(C)(C)C < C=P/N=C\CC(C)C < CC(C)(C)/C=C\N=P
0.0, 2.4 ± 0.6, 14.5 ± 0.6, 14.9 ± 0.6, 19.9 ± 0.6, 26.2 ± 0.6

CS[C@@]12CC[C@@H]1OC2=O < CS[C@]12O[C@H]1CCC2=O < CSC(=C=O)CCC=O
0.0, 0.1 ± 0.6, 1.6 ± 0.6